Computed reactions, easiest found (electronic energies, gas phase; relative to the pair in contact; products in contact; machine-learned potential, ±0.6 kcal/mol)

**C/N=C/Br.C=[O+]C**

| product | barrier (kcal/mol) | reaction energy (kcal/mol) | kind |
|---|---|---|---|
| C#[N+]C.COCBr | 5 | -10 | halogen transfer |
| C=O.C[N+](C)=CBr | 43 | -32 | substitution at carbon |


**C=NCCC(=O)O.C=[O+]C**

| product | barrier (kcal/mol) | reaction energy (kcal/mol) | kind |
|---|---|---|---|
| C=NCCC(=[OH+])OC.C=O | 13 | -9 | substitution at carbon |
| C=NCCC(=O)OC.C=[OH+] | 59 | -5 |  |


**C=CC/C=N/C.C=[O+]C**

| product | barrier (kcal/mol) | reaction energy (kcal/mol) | kind |
|---|---|---|---|
| C=[O+]CCCC/C=N/C | 9 | -19 | addition |
| C=CCC=[N+](C)C.C=O | 13 | -35 | substitution at carbon |